Computed reactions, easiest found (electronic energies, gas phase; products apart; ±0.7 kcal/mol)

# CCN/C(=C\OC)C(=O)O
→ CC/[NH+]=C(/COC)C(=O)[O-]: barrier 39 kcal/mol, energy change +12 kcal/mol  ([1,4] hydrogen shift)
→ C=C.COCC(=N)C(=O)O: barrier 61 kcal/mol, energy change +25 kcal/mol  (loss of ethylene)
→ C=C.CO/C=C(\N)C(=O)O: barrier 77 kcal/mol, energy change +20 kcal/mol  (loss of ethylene)